Loss of ethylene, calculated barrier and reaction energy (gas phase, electronic energies; products apart; closed-shell steps only; machine-learned potential)

barrier, reaction energy in eV
CCC(C)/C=C(/C)F → C/C=C/C(C)F.C=C: 2.74 ± 0.02, +1.22 ± 0.02
C=C(O)N(CC)C(=C)F → C=C.C=C(O)/N=C(/C)F: 2.23 ± 0.03, +0.44 ± 0.03
C=CCS → C=C.C=S: 3.70 ± 0.01, +1.25 ± 0.01
CCC(C=O)C=C=N → C=C.N=C/C=C/C=O: 2.68 ± 0.02, +0.74 ± 0.03
CCCCC(C)=C(F)F → C=C.CCC(C)=C(F)F: 4.16 ± 0.09, +1.12 ± 0.03
CC/C(C)=C(/F)C(N)CC → C=C.CCC(C)/C(F)=C\N: 2.84 ± 0.03, +1.24 ± 0.03